Loss of acetylene, calculated (gas phase, no zero-point energy; products apart, ions in contact; closed-shell steps only)

(reaction energy; kJ/mol)
- C=CC([O-])(C=C)C(=O)OC → C#C.C/C=C(/[O-])C(=O)OC: +53 ± 2
- C=CC([O-])(C=C)C=C → C#C.C=C/C([O-])=C\C: +38 ± 1
- C=CC([O-])(C=C)CCl → C#C.C/C=C(\[O-])CCl: +53 ± 2
- C=CC([O-])(C=C)C(F)(F)F → C#C.C/C=C(/[O-])C(F)(F)F: +71 ± 3
- C=CC([O-])(C=C)c1cccs1 → C#C.[CH2-]/C=C(\O)c1cccs1: +150 ± 3
- C=CO/C(=C/C)C(C)(C)S → C#C.C/C=C(/O)C(C)(C)S: +128 ± 3
- C=CC([O-])C=C → C#C.C=C[CH-]O: +218 ± 1
- C=CC([O-])(C=C)C(F)F → C#C.C/C=C(\[O-])C(F)F: +50 ± 3
- C=CC([O-])(C#N)C=C → C#C.C/C=C(\[O-])C#N: +32 ± 2
- C#CN1C=CCC1 → C#C.C1=CCN=C1: +39 ± 2
- C=CC([O-])(C=C)CF → C#C.[CH2-]/C=C(/O)CF: +210 ± 2
- C=CC([O-])(C=C)C(F)F → C#C.[CH2-]/C=C(\O)C(F)F: +194 ± 3